Isomers, calculated energies in kcal/mol (gas phase, no zero-point energy; best shapes found; ±0.5 kcal/mol)

| isomer | energy |
|---|---|
| N=C1CNCN1N | 0 |
| C=NC/C(N)=N/N | 6 |
| NN1CN2CC12N | 42 |